Lowest calculated barriers found (electronic energies, gas phase; products apart; closed-shell steps only; machine-learned potential)

{"reactant": "CC(P)OC(N)(N)ON", "reactions_kcal_mol": [{"product": "CC(O)P.N=C(N)ON", "reaction_energy": 8.9, "barrier": 32.5, "error": 0.6}, {"product": "CC=P.NC(N)=O.NO", "reaction_energy": 5.3, "barrier": 35.7, "error": 0.6}, {"product": "CC(P)OC(=N)N.NO", "reaction_energy": 7.8, "barrier": 39.4, "error": 0.6}, {"product": "CC=P.NOC(N)(N)O", "reaction_energy": 11.1, "barrier": 52.8, "error": 0.6}, {"product": "C=CP.NOC(N)(N)O", "reaction_energy": 13.8, "barrier": 67.2, "error": 0.6}]}


{"reactant": "C[C@@]12[BH2-][OH+][C@@](C)(CC1)[C@@H]2O", "reactions_kcal_mol": [{"product": "CC1=CC[C@@](C)([BH2-][OH2+])[C@H]1O", "reaction_energy": 7.6, "barrier": 39.8, "error": 0.7}, {"product": "BO.CC1=C(O)C(C)CC1", "reaction_energy": -9.8, "barrier": 57.7, "error": 0.7}, {"product": "BO[C@@]1(C)CC[C@H](C)[C@H]1O", "reaction_energy": -20.6, "barrier": 59.8, "error": 0.7}, {"product": "CC1=CCC(C)(CO)[OH+][BH2-]1", "reaction_energy": 11.8, "barrier": 84.7, "error": 0.7}, {"product": "C=C1[OH+][BH2-][C@](C)(CC)[C@H]1O", "reaction_energy": 24.1, "barrier": 112.9, "error": 0.7}]}


{"reactant": "CC[C@@H](C=O)[C@H]1C=CC1", "reactions_kcal_mol": [{"product": "C=C/C=C/C(C=O)CC", "reaction_energy": -11.7, "barrier": 33.6, "error": 0.4, "type": "ring opening"}, {"product": "CC[C@H]1CO[C@H]2C=C[C@@H]12", "reaction_energy": -1.4, "barrier": 51.5, "error": 0.4}, {"product": "CCC1=CO[C@H]2C[C@@H]1C2", "reaction_energy": -6.2, "barrier": 70.2, "error": 0.4}, {"product": "C/C=C/C1C=CC1.C=O", "reaction_energy": 29.8, "barrier": 74.1, "error": 0.4, "type": "loss of formaldehyde"}]}


{"reactant": "O=C=C(Br)C1=C(F)NCC1", "reactions_kcal_mol": [{"product": "OC1=C(Br)C12CCN=C2F", "reaction_energy": 26.7, "barrier": 62.7, "error": 0.7}, {"product": "F.O=C=C(Br)C1=C=NCC1", "reaction_energy": 67.9, "barrier": 94.8, "error": 2.1, "type": "loss of hydrogen fluoride"}]}